Computed reactions, easiest found (gas phase, no zero-point energy; products apart; closed-shell steps only; ±0.04 eV)

{
 "reactant": "C#CCC(=O)OC(=O)CCF",
 "reactions_ev": [
  {
   "product": "C#CC=C=O.O=C(O)CCF",
   "reaction_energy": 0.95,
   "barrier": 1.52
  },
  {
   "product": "C#CCC(=O)OC(=O)C=C.F",
   "reaction_energy": 0.47,
   "barrier": 2.6,
   "type": "loss of hydrogen fluoride"
  },
  {
   "product": "O=C1C=C=COC(CCF)O1",
   "reaction_energy": 0.96,
   "barrier": 2.92
  },
  {
   "product": "C#C/C=C(\\O)OC(=O)CCF",
   "reaction_energy": 0.46,
   "barrier": 3.14,
   "type": "[1,3] hydrogen shift"
  },
  {
   "product": "C#CCC(=O)O/C(O)=C/CF",
   "reaction_energy": 0.7,
   "barrier": 3.19,
   "type": "[1,3] hydrogen shift"
  }
 ]
}

* * *

{
 "reactant": "C=CCCC(=O)OC(=O)C[N+](=O)[O-]",
 "reactions_ev": [
  {
   "product": "C=CCCC(=O)OC(=O)O[N+](=C)[O-]",
   "reaction_energy": 0.62,
   "barrier": 2.47,
   "type": "[1,3] shift of a group"
  },
  {
   "product": "C=CCCC(=O)OC(=O)/C=[N+](/[O-])O",
   "reaction_energy": 0.22,
   "barrier": 2.52,
   "type": "[1,3] hydrogen shift"
  },
  {
   "product": "C=CCCC(=O)OC(=O)/C=[N+](\\[O-])O",
   "reaction_energy": 0.46,
   "barrier": 2.58,
   "type": "[1,3] hydrogen shift"
  },
  {
   "product": "C=CCCC(=O)OC(=O)CON=O",
   "reaction_energy": 0.01,
   "barrier": 2.9,
   "type": "[1,2] shift of a group"
  }
 ]
}

* * *

{
 "reactant": "CC(=O)OC(=O)Cc1ccncc1",
 "reactions_ev": [
  {
   "product": "CC(=O)O.O=C=Cc1ccncc1",
   "reaction_energy": 0.93,
   "barrier": 1.67,
   "type": "loss of acetic acid"
  },
  {
   "product": "C=C=O.O=C(O)Cc1ccncc1",
   "reaction_energy": 1.11,
   "barrier": 1.68,
   "type": "loss of ketene"
  },
  {
   "product": "CC(=O)O/C(O)=C\\c1ccncc1",
   "reaction_energy": 0.62,
   "barrier": 2.99,
   "type": "[1,3] hydrogen shift"
  },
  {
   "product": "C=C(O)OC(=O)Cc1ccncc1",
   "reaction_energy": 0.77,
   "barrier": 3.3,
   "type": "[1,3] hydrogen shift"
  },
  {
   "product": "C=C1OC(=O)C[C@@H]2C=CN=C[C@H]2O1",
   "reaction_energy": 2.12,
   "barrier": 3.61
  }
 ]
}

* * *

{
 "reactant": "CC(C)CC(=O)OC(=O)CCl",
 "reactions_ev": [
  {
   "product": "CC(C)CC(=O)O.O=C=CCl",
   "reaction_energy": 1.29,
   "barrier": 1.64
  },
  {
   "product": "CC(C)C=C=O.O=C(O)CCl",
   "reaction_energy": 1.14,
   "barrier": 1.69
  },
  {
   "product": "CC(C)CC(=O)O/C(O)=C\\Cl",
   "reaction_energy": 0.64,
   "barrier": 3.11,
   "type": "[1,3] hydrogen shift"
  },
  {
   "product": "CC(C)/C=C(/O)OC(=O)CCl",
   "reaction_energy": 0.85,
   "barrier": 3.29,
   "type": "[1,3] hydrogen shift"
  }
 ]
}